Isomers by computed energy, kcal/mol (gas phase, no zero-point energy; best shapes found)

N/C=C/[C@H]1C[C@@H](F)NCN1  0
C=N[C@@H]1C[C@@H](F)N[C@@H]1CN  1 ± 1
C=N[C@@H](CC=N)C[C@H](N)F  7 ± 1
C=N[C@@H](/C=C/N)C[C@H](N)F  8 ± 1
CN1[C@H](C[C@H](N)F)[C@@H]1C=N  20 ± 1

---

CC1CC=NN=C1CN  0
CC1CCN=N/C1=C/N  2 ± 1
CC1=C(CN)N=NCC1  7 ± 1
C[C@@H]1C=CN=N[C@@H]1CN  10 ± 1
C[C@@]12C[C@@H]1N=N[C@H]2CN  12 ± 1
NC[C@@]12C[C@@H]1CCN=N2  17 ± 1
CC1C[C]NN=C1CN  30 ± 1

---

C[CH+]/C=C/CO  0
[OH+]=CCC1CC1  3 ± 1
OC[CH+]C1CC1  7 ± 1
C=C[CH+]CCO  7 ± 1
[OH2+]/C=C/C1CC1  21 ± 1

---

C=C[C@@H]1C[C@]1(C)C#N  0
C=C/C=C(/C)[C]N=C  42 ± 2
C=CC1CN=C=C1C  65 ± 2

---

C=CCC(=O)[C@@H]1C[C@H]1C  0
C[C@@H]1[C@@H]2[C@H]1[C@@]21CCCO1  24 ± 1
C=CC[C@@]1(O)[C@@H]2[C@@H](C)[C@@H]21  33 ± 1